Easiest reactions found, calculated (electronic energies, gas phase; reactants and products apart; closed-shell steps only)

# C=COC.CC(=O)/C=C\C(F)F

| product | barrier (kcal/mol) | reaction energy (kcal/mol) | kind |
|---|---|---|---|
| CO[C@H]1C[C@@H](C(F)F)C=C(C)O1 | 18.4 ± 0.8 | -37.3 ± 0.8 | [4+2] cycloaddition |
| C=C(/C=C\C(F)F)OC(C)OC | 32.2 ± 0.8 | -11.4 ± 0.8 | addition |
| COCCC(C=C(F)F)C(C)=O | 39.0 ± 0.9 | -18.8 ± 0.8 | addition |

* * *

# COc1ccc(/C=C/C(C)=O)cc1.F

| product | barrier (kcal/mol) | reaction energy (kcal/mol) | kind |
|---|---|---|---|
| COc1ccc(CC(F)C(C)=O)cc1 | 55.2 ± 1.0 | -6.9 ± 1.0 | addition |
| COC1=CC=C(/C=C/C(C)=O)C(F)C1 | 57.9 ± 1.0 | 14.6 ± 1.0 | addition |

* * *

# N#CC(O)(F)Cc1ccccc1

| product | barrier (kcal/mol) | reaction energy (kcal/mol) | kind |
|---|---|---|---|
| F.N#CC(=O)Cc1ccccc1 | 47.6 ± 0.8 | 9.3 ± 0.8 | loss of hydrogen fluoride |
| C=C1C=CC=CC1.N#CC(=O)F | 56.7 ± 0.9 | 46.4 ± 0.8 |  |
| O=C(F)Cc1ccccc1.[C-]#[NH+] | 59.7 ± 0.8 | 19.3 ± 0.8 |  |
| N#C[C@]1(F)CC2=CC=CC[C@H]2O1 | 77.3 ± 0.9 | 25.6 ± 0.9 |  |
| N#C/C(F)=C/c1ccccc1.O | 80.7 ± 0.8 | 17.1 ± 0.8 | loss of water |
| N#C[C@]1(F)C[C@@H]2C=CC=C[C@H]2O1 | 82.8 ± 0.9 | 32.1 ± 0.9 |  |
| Cc1ccccc1.N#CC(=O)F | 90.1 ± 0.8 | 14.3 ± 0.8 |  |

* * *

# C#CCC(O)(C#N)CP(C)C

| product | barrier (kcal/mol) | reaction energy (kcal/mol) | kind |
|---|---|---|---|
| C=C=CN=C=C(O)CP(C)C | 54.2 ± 0.8 | 35.2 ± 0.8 | [3,3] sigmatropic shift |
| C#CCC(=O)CP(C)C.[C-]#[NH+] | 62.9 ± 0.8 | 28.6 ± 0.8 |  |
| C#CC/C(C#N)=C\P(C)C.O | 70.8 ± 0.8 | 12.2 ± 0.8 | loss of water |
| C=C1CC(C#N)(CP(C)C)O1 | 74.8 ± 0.8 | -8.0 ± 0.8 |  |
| C#CC.CP(C)CC(=O)C#N | 91.8 ± 0.8 | 14.6 ± 0.8 |  |
| C#CCC(=O)C#N.CP(C)C | 93.7 ± 0.8 | 18.9 ± 0.8 |  |

* * *

# CC(=O)/C=C/C(F)F.CN

| product | barrier (kcal/mol) | reaction energy (kcal/mol) | kind |
|---|---|---|---|
| CNC(C)(O)/C=C/C(F)F | 30.9 ± 0.7 | -9.8 ± 0.7 | addition |
| CNC(CC(F)F)C(C)=O | 43.7 ± 0.7 | -20.1 ± 0.7 | addition |

* * *

# COc1ccc(CC(O)(C#N)OC(F)(F)F)cc1

| product | barrier (kcal/mol) | reaction energy (kcal/mol) | kind |
|---|---|---|---|
| COc1ccc(C)cc1.N#CC(=O)OC(F)(F)F | 89.9 ± 1.3 | 11.6 ± 1.3 |  |

* * *

# CC(=O)CC(O)(C#N)CC(=O)O

| product | barrier (kcal/mol) | reaction energy (kcal/mol) | kind |
|---|---|---|---|
| C[C@]1(O)C[C@](O)(C#N)C=C(O)O1 | 45.1 ± 0.9 | 16.1 ± 0.8 |  |
| C=C(C#N)CC(C)=O.O.O=C=O | 62.0 ± 0.8 | 9.6 ± 0.8 |  |
| CC(=O)CC(O)(C#N)C=C=O.O | 81.2 ± 0.8 | 40.2 ± 0.8 | loss of water |
| CC(=O)CC(=O)C#N.CC(=O)O | 97.1 ± 0.9 | 19.2 ± 0.8 | loss of acetic acid |
| CC(C)=O.N#CC(=O)CC(=O)O | 100.4 ± 0.8 | 21.1 ± 0.8 | loss of acetone |

* * *

# C/C=C/B[SiH2]OCC

| product | barrier (kcal/mol) | reaction energy (kcal/mol) | kind |
|---|---|---|---|
| C/C=C/BC(C)O[SiH3] | 49.0 ± 0.6 | -3.0 ± 0.6 |  |
| C/C=C/B[SiH2]O.C=C | 70.8 ± 0.6 | 14.9 ± 0.6 | loss of ethylene |

* * *

# C=CC(=O)Cc1ccncc1.P

| product | barrier (kcal/mol) | reaction energy (kcal/mol) | kind |
|---|---|---|---|
| C1=C(Cc2ccncc2)O[PH3]C1 | 20.7 ± 0.8 | -4.4 ± 0.8 | [4+1] cycloaddition |
| C=CC(O)(P)Cc1ccncc1 | 44.8 ± 0.9 | -8.7 ± 0.8 | addition |
| C=CC(=O)CC1=CC=NCC1P | 57.9 ± 2.2 | 6.2 ± 0.8 | addition |
| C=CC(Cc1ccncc1)OP | 66.0 ± 0.9 | -14.6 ± 0.8 | addition |

* * *

# CC(=O)NC(C)(O)C#N

| product | barrier (kcal/mol) | reaction energy (kcal/mol) | kind |
|---|---|---|---|
| CC(=N)O.CC(=O)C#N | 25.0 ± 0.6 | 24.7 ± 0.6 |  |
| CC(=O)/N=C(/C)C#N.O | 61.9 ± 0.6 | 22.1 ± 0.6 | loss of water |
| CC(=O)/N=C(\C)C#N.O | 65.2 ± 0.6 | 22.6 ± 0.6 | loss of water |

* * *

# NC(N)SC(=O)[SiH3]

| product | barrier (kcal/mol) | reaction energy (kcal/mol) | kind |
|---|---|---|---|
| N=CN.OC([SiH3])=S | 7.7 ± 0.5 | 11.6 ± 0.5 |  |
| NC(=O)[SiH3].NC=S | 30.0 ± 0.5 | -1.7 ± 0.5 |  |
| N[C@H]1N[C@](O)([SiH3])S1 | 50.3 ± 0.5 | 10.2 ± 0.5 |  |
| NC(N)SC(O)=[SiH2] | 60.9 ± 0.5 | 34.3 ± 0.5 | [1,3] hydrogen shift |

* * *

# C=C(C)N1NCCC(=O)C1=C

| product | barrier (kcal/mol) | reaction energy (kcal/mol) | kind |
|---|---|---|---|
| C=C(C)/N=C(\C)C(=O)CC=N | 53.2 ± 0.8 | -19.9 ± 0.8 |  |
| C=C1CCC2=C(O)CCNN12 | 86.0 ± 0.8 | -10.8 ± 0.8 |  |
| C=C(C)N1N[C@H]2C[C@@]2(O)C1=C | 91.5 ± 2.1 | 20.6 ± 0.8 |  |